Lowest calculated barriers found (gas phase, electronic energies; reactants and products apart; closed-shell steps only)

{"reactant": "C=COC(C)(O)N(C)NC", "reactions_kj_mol": [{"product": "CC=O.CNN(C)C(C)=O", "barrier": 88, "reaction_energy": -50, "error": 3, "type": "loss of acetaldehyde"}, {"product": "C=COC(C)=O.CNNC", "barrier": 264, "reaction_energy": 18, "error": 3}, {"product": "C=COC(C)(O)N=C.CN", "barrier": 356, "reaction_energy": -3, "error": 3, "type": "loss of methylamine"}]}


{"reactant": "C=CC1C=CC=CC1=O", "reactions_kj_mol": [{"product": "C=C/C=C/C=C\\C=C=O", "barrier": 140, "reaction_energy": 78, "error": 2, "type": "ring opening"}, {"product": "O=C1[C@H]2[C@H]3C=C[C@@H]1C[C@H]32", "barrier": 147, "reaction_energy": -32, "error": 2}, {"product": "C=CC1=CC=CCC1=O", "barrier": 181, "reaction_energy": -21, "error": 2, "type": "[1,5] hydrogen shift"}, {"product": "C=C1[C@H]2C(=O)CC=C[C@@H]12", "barrier": 268, "reaction_energy": 80, "error": 2}, {"product": "C1=CC2=CCOC2C=C1", "barrier": 275, "reaction_energy": 22, "error": 2}]}


{"reactant": "CC(O)/C(=N/O)OC#N", "reactions_kj_mol": [{"product": "CC(O)C#[N+][O-].N=C=O", "barrier": 116, "reaction_energy": -9, "error": 3, "type": "loss of isocyanic acid"}]}


{"reactant": "C=CCSCO.ClC1=CCCC1", "reactions_kj_mol": [{"product": "OCSCCCC1CCC=C1Cl", "barrier": 155, "reaction_energy": -101, "error": 4, "type": "addition"}, {"product": "OCSCCCC1(Cl)C=CCC1", "barrier": 162, "reaction_energy": -108, "error": 4, "type": "addition"}, {"product": "C=CCSCO[C@H]1CCC[C@@H]1Cl", "barrier": 242, "reaction_energy": -54, "error": 4, "type": "addition"}]}


{"reactant": "C=C(C)C(N)(Cl)CC", "reactions_kj_mol": [{"product": "C=C(C)C(=N)CC.Cl", "barrier": 76, "reaction_energy": 57, "error": 2, "type": "loss of hydrogen chloride"}, {"product": "C=C.CC(C)=C(N)Cl", "barrier": 262, "reaction_energy": 122, "error": 2, "type": "loss of ethylene"}, {"product": "CC/C(Cl)=C(\\C)CN", "barrier": 329, "reaction_energy": 26, "error": 9, "type": "[1,3] shift of a group"}, {"product": "CCC1(Cl)NC1(C)C", "barrier": 341, "reaction_energy": 51, "error": 2}, {"product": "C=C(C)/C(Cl)=C\\C.N", "barrier": 352, "reaction_energy": 84, "error": 2, "type": "loss of ammonia"}, {"product": "C=C(C)C(=N)Cl.CC", "barrier": 443, "reaction_energy": 68, "error": 2, "type": "loss of ethane"}, {"product": "C=CC.CCC(=N)Cl", "barrier": 452, "reaction_energy": 83, "error": 2, "type": "loss of propene"}]}


{"reactant": "CC[BH-]1C=C(C=O)C=[O+]1", "reactions_kj_mol": [{"product": "CCB1CC(C=O)=CO1", "barrier": 17, "reaction_energy": -135, "error": 3, "type": "[1,2] hydrogen shift"}, {"product": "CCC1BOC=C1C=O", "barrier": 43, "reaction_energy": -82, "error": 3, "type": "[1,2] shift of a group"}, {"product": "CCBOC1C=C1C=O", "barrier": 251, "reaction_energy": 129, "error": 3, "type": "[1,3] shift of a group"}]}


{"reactant": "C#COC1(OC)CCN1", "reactions_kj_mol": [{"product": "C=C=O.COC1=NCC1", "barrier": 29, "reaction_energy": -90, "error": 3, "type": "loss of ketene"}, {"product": "C#COC1=NCC1.CO", "barrier": 263, "reaction_energy": 89, "error": 3, "type": "loss of methanol"}, {"product": "C#COC1=CCN1.CO", "barrier": 303, "reaction_energy": 144, "error": 3, "type": "loss of methanol"}]}


{"reactant": "C[C@]1([SiH2]CN)CCC[C@@H]1F", "reactions_kj_mol": [{"product": "C[C@]1([SiH-]C[NH3+])CCC[C@@H]1F", "barrier": 233, "reaction_energy": 179, "error": 3, "type": "[1,3] hydrogen shift"}, {"product": "C[C@]1(C[SiH2]N)CCC[C@@H]1F", "barrier": 309, "reaction_energy": -124, "error": 3}]}